Isomers by computed energy, kcal/mol (gas phase, electronic energies; best shapes found; machine-learned potential, ±0.6 kcal/mol)

C=C[C@H](C)/C=C1\N=CC[C@H]1O < C=CC(C)/C=C(C=O)\N=C/C < C=CC(C)C=C=NCCC=O
0.0, 9.5, 20.1

CC1(N)OCCCO1 < CC(=N)OCCCO < C=CCOC(C)(N)O < C=C(N)OCCCO
0.0, 6.5, 12.5, 18.1